Computed reactions and their energies (gas phase, no zero-point energy; reactants and products apart; closed-shell steps only; machine-learned potential)

reaction, reaction energy (kJ/mol)
C[C@H]1CO[C@@](C)(O)CN1 >> CC(=O)CNC(C)CO  36 ± 3
C[C@H]1CO[C@@](C)(O)CN1 >> C=C1CNC(C)CO1.O  103 ± 3
C[C@H]1CO[C@@](C)(O)CN1 >> C[C@H]1[CH-]O[C@@](C)(O)C[NH2+]1  273 ± 3
C[C@H]1CO[C@@](C)(O)CN1 >> C=CCOC(C)(O)CN  88 ± 3
C[C@H]1CO[C@@](C)(O)CN1 >> C.CC1COC(=O)CN1  29 ± 3
C#C/C=C/NC.CC1(O)O[SiH2]1 >> CN[C@H]1C=C=C[SiH2]O[C@@]1(C)O  -229 ± 3
C#C/C=C/NC.CC1(O)O[SiH2]1 >> CNCC=C=C[Si@H]1O[C@@]1(C)O  -125 ± 3
C#C/C=C/NC.CC1(O)O[SiH2]1 >> C#C[C@H](CNC)[Si@@H]1O[C@]1(C)O  -100 ± 3
C#C/C=C/NC.CC1(O)O[SiH2]1 >> C=C=C[C@H](NC)[Si@@H]1O[C@@]1(C)O  -98 ± 3
CCC1=C2CC12.CCN/N=C\O >> CC/N=N/[C@H](O)[C@]1(CC)[C@H]2C[C@H]21  -176 ± 4
CC1=C(S)[C@H](C)N[C@H](C)S1 >> C[C@H]1N[C@@H](C)[C@@H]2S[C@]2(C)S1  5 ± 3
CC1=C(S)[C@H](C)N[C@H](C)S1 >> CC1=[S+][C@@H](C)N[C@@H](C)[C@H]1[S-]  170 ± 9
CC1=C(S)[C@H](C)N[C@H](C)S1 >> CC1=[NH+]C(C)SC(C)=C1[S-].[H][H]  157 ± 3
CC1=C(S)[C@H](C)N[C@H](C)S1 >> C/C=N/[C@@H](C)[C@H](S)C(C)=S  52 ± 3
CC1=C(S)[C@H](C)N[C@H](C)S1 >> C/C=N\[C@@H](C)[C@@H](S)C(C)=S  71 ± 3
N/C=C/Cl >> N=CCCl  -10 ± 1
N/C=C/Cl >> [NH3+]/C=[C-]/Cl  253 ± 1
N/C=C/Cl >> ClC1[CH-][NH2+]1  266 ± 1
N/C=C/Cl >> C#CN.Cl  138 ± 1
BO.Sc1ccccc1 >> OB[C@H]1C=CC=C[C@@H]1S  5 ± 3
BO.Sc1ccccc1 >> OBC1C=C(S)C=CC1  7 ± 3
BO.Sc1ccccc1 >> OBC1(S)C=CC=CC1  1 ± 3
BO.Sc1ccccc1 >> OBC1C=CCC=C1S  0 ± 3
BO.Sc1ccccc1 >> OB[C@@H]1C=C[C@@H](S)C=C1  10 ± 3
BO.Sc1ccccc1 >> OBC1C=CCC(S)=C1  -1 ± 3
BO.Sc1ccccc1 >> OBC1(S)C=CCC=C1  2 ± 3
BO.Sc1ccccc1 >> BOC1C=C(S)C=CC1  83 ± 3
C#CO/C=C/CCC >> C#CCCC.C=C=O  -25 ± 1
C#CO/C=C/CCC >> C=C1OC1/C=C/CC  -62 ± 1
C#CO/C=C/CCC >> C#COCC=C.C=C  120 ± 1
C#CO/C=C/CCC >> C=C=[O+]/[C-]=C/CCC  225 ± 1
CC#C/C=N\C(C)=O >> CC1=C=CN=C(C)O1  84 ± 2
CC#C/C=N\C(C)=O >> CC(C)=C=CN=C=O  -40 ± 2